Computed reactions, easiest found (gas phase, electronic energies; closed-shell steps only; machine-learned potential, ±0.8 kcal/mol)

Start: CC1=C2N[C@H](C[C@H]2C)C(O)=C1

| product | reaction energy (kcal/mol) | barrier (kcal/mol) |
|---|---|---|
| CC1=C[C@H](O)[C@@H]2N[C@@]13[C@H]2[C@H]3C | 21.5 | 76.5 |
| C/C(C=C=O)=C1/NCCC1C | -27.6 | 82.4 |